Calculated relative energies of isomers, kJ/mol (electronic energies, gas phase; best shapes found; ±2 kJ/mol)

C=CC(=S)OC(=O)S  0
S=C1CCOC(=S)O1  8
C=CC(=S)OC(O)=S  30
S=C1OCC=C(S)O1  47
O=CCC(=S)OC=S  52

C=C(CC)N(C)C=O  0
C/C=C1/COCN1C  83
C=[N+](C)/C(=C\C)C[O-]  325

C/N=C1/CCC1C(F)=S  0
CNC1=CCC1C(F)=S  20
C/N=C1\C=C[C@H]1[C@H](F)S  48
CN=C=CC/C=C(/F)S  63

O=C(O)Cc1ccc(F)cc1  0
O=C(O)/C=C1\C=CC(F)=CC1  115
O=C1C[C@H]2C=CC(F)=C[C@@H]2O1  137
O[C@H]1C=C2C=CC(F)=C[C@H]2O1  207

C=C1OBCCC1C  0
C[C@]12C[C@H]1CCBO2  45
CC1CCBCC1=O  80
C=C=C(C)CCBO  96
CC1=[O+][BH-]=CCC1C  172
C#COBCCCC  204

CS(=O)(=O)CC(=O)O  0
CS(=O)(O)=CC(=O)O  133
C=S(=O)(O)CC(=O)O  186
C=S(C)(=O)OC(=O)O  187
C=S1(=O)CC(O)(O)O1  274